Dissociation, calculated reaction energy (electronic energies, gas phase; products in contact; closed-shell steps only; from a machine-learned potential)

(reaction energy; kcal/mol)
C=NC(O)ON(C)N | C=NC([O-])O.CN=[NH2+] | +44.0 ± 2.1
NC(N)(S)CCO | NC(=[NH2+])CCO.[SH-] | +8.0 ± 0.5
C=CC1=C(C)C(S)(N=O)CO1 | C=CC1=C(C)C(=[SH+])CO1.[N-]=O | +18.6 ± 2.1
CCC(S)(Br)/C=C/N | CC/C(S)=C\C=[NH2+].[Br-] | +1.9 ± 0.6
NSNC1=CC1 | [NH-]C1=CC1.[NH2+]=S | +39.1 ± 2.0
NNC(Br)CCO | N/[NH+]=C/CCO.[Br-] | +6.1 ± 0.6